Lowest calculated barriers found (gas phase, electronic energies; reactants and products apart; closed-shell steps only)

reaction, barrier, reaction energy (kcal/mol)
C=C(C(C)Br)P(CF)OCC>>Br.C=CC(=C)P(CF)OCC,47 ± 1,20 ± 1
C=C(C(C)Br)P(CF)OCC>>C=C.C=C(C(C)Br)P(O)CF,65 ± 1,18 ± 1
C=C(C(C)Br)P(CF)OCC>>C[C@H]1C[C@@H]([C@H](C)Br)P(CF)O1,94 ± 1,-22 ± 1
O=C=NC(=S)N=O>>O=C=NC(=O)N=S,38 ± 2,-29 ± 2
O=C=NC(=S)N=O>>O=C=NC#S#[N+][O-],41 ± 2,40 ± 2
Cn1nc(N)cc1CS>>CC1(CS)C=C(N)N=N1,60 ± 1,20 ± 1
Cn1nc(N)cc1CS>>C=S.Cn1ccc(N)n1,63 ± 2,29 ± 1
Cn1nc(N)cc1CS>>Cn1[nH]c(=N)cc1CS,66 ± 1,23 ± 1
Cn1nc(N)cc1CS>>C[NH+]1[N-]C(N)=C/C1=C/S,88 ± 1,44 ± 1
Cn1nc(N)cc1CS>>C[N+]1=C(CS)CC(=N)[N-]1,90 ± 1,34 ± 1
CC(=O)C(N)F.CC1N=C1C#N>>CC(=O)[C@H](F)N[C@]1(C#N)N[C@@H]1C,35 ± 1,-29 ± 1
CC(=O)C(N)F.CC1N=C1C#N>>CC(=O)[C@H](F)NC(=N)C1=N[C@H]1C,60 ± 1,-18 ± 1
CC(=O)C(N)F.CC1N=C1C#N>>CC(=O)[C@H](F)NC1=N[C@]12N[C@@H]2C,68 ± 1,9 ± 1
C=NC(=C)CN.C=NC1OCP1>>NCC1=NCCN(C2OCP2)C1,23 ± 1,-38 ± 1
C=NC(=C)CN.C=NC1OCP1>>C=NC1OCP1C/N=C(\C)CN,27 ± 1,-31 ± 1
C=NC(=C)CN.C=NC1OCP1>>C=NC(C)(CN)C/N=C1\OCP1,28 ± 1,-35 ± 1
C=NC(=C)CN.C=NC1OCP1>>C=NC1OCP1C/C(CN)=N\C,32 ± 1,-30 ± 1
C=NC(=C)CN.C=NC1OCP1>>C=N[C@H]1O[C@@H](C/N=C(\C)CN)P1,52 ± 1,-30 ± 1
CO[C@H]1C[C@H]1CF>>C=CCC(F)OC,51 ± 1,-16 ± 1
CO[C@H]1C[C@H]1CF>>C=C(CF)COC,72 ± 1,-5 ± 1
CO[C@H]1C[C@H]1CF>>CO/C=C(/C)CF,72 ± 1,-9 ± 1
CO[C@H]1C[C@H]1CF>>C=C1CC1OC.F,73 ± 1,25 ± 1
CO[C@H]1C[C@H]1CF>>COC(C)/C=C/F,75 ± 1,-7 ± 1
CO[C@H]1C[C@H]1CF>>CO.FCC1C=C1,81 ± 1,43 ± 1
CO[C@H]1C[C@H]1CF>>CO[C@@H]1C[C@H](F)C1,82 ± 1,-7 ± 1
C[C@]1([C@@H]2SN2N)NO1>>C[C@]1([C@H](S)N=N)NO1,23 ± 2,-10 ± 1
CN/C(C)=C(/F)C(C)C(C)=N>>C/N=C(\C)[C@]1(F)[C@@H](C)[C@]1(C)N,24 ± 1,9 ± 1
CN/C(C)=C(/F)C(C)C(C)=N>>CN/C(C)=C(F)\C(C)=C(/C)N,65 ± 1,0 ± 1
CN/C(C)=C(/F)C(C)C(C)=N>>CNC(C)=C=C(C)C(C)=N.F,69 ± 1,19 ± 1